Calculated relative energies of isomers, kJ/mol (electronic energies, gas phase; best shapes found; ±3 kJ/mol)

isomer,energy
OCc1csc(SC#CCl)n1,0
O=CC1CSC(SC#CCl)=N1,26
O=CC1=NC(SC#CCl)SC1,30
ClC#CSC1=NC2(CO2)CS1,101